Lowest calculated barriers found (electronic energies, gas phase; relative to the pair in contact; products in contact; closed-shell steps only; machine-learned potential, ±3 kJ/mol)

C=[O+]C.NCCC(=O)F

| product | reaction energy (kJ/mol) | barrier (kJ/mol) | kind |
|---|---|---|---|
| COCF.NCCC#[O+] | +12 | 52 | halogen transfer |
| C=O.CF.NCCC#[O+] | +48 | 145 | loss of fluoromethane |
| C=[O+]COC(F)CCN | +35 | 157 | addition |
| C[OH+]CO/C(F)=C\CN | +117 | 158 | addition |
| C/[O+]=C(\F)CCN.C=O | +35 | 222 | substitution at carbon |

* * *

C=C(C)CC(=O)F.[Cl-]

| product | reaction energy (kJ/mol) | barrier (kJ/mol) | kind |
|---|---|---|---|
| C=C(C)CCl.[C-]#[O+].[F-] | +176 | 251 | loss of fluoride |
| C=C(C)Cl.C=C([O-])F | +168 | 326 | substitution at carbon |
| C#CC.C=C(O)F.[Cl-] | +193 | 378 |  |